Easiest reactions found, calculated (gas phase, no zero-point energy; relative to separate molecules; from a machine-learned potential, ±0.6 kcal/mol)

Start: NC1=CC(=O)OC1=O.c1ccoc1
- N[C@]12C(=O)OC(=O)[C@H]1[C@H]1C=C[C@@H]2O1: barrier 25.5 kcal/mol, energy change -0.8 kcal/mol  ([4+2] cycloaddition)
- NC1=CC(=O)O[C@]12O[C@@H]1C=C[C@H]2O1: barrier 31.4 kcal/mol, energy change 15.3 kcal/mol  ([4+2] cycloaddition)
- N=C1C(=O)OC(=O)[C@H]1[C@H]1C=COC1: barrier 46.7 kcal/mol, energy change 3.2 kcal/mol  (addition)
- NC1=C2OC(=O)[C@H]1[C@@H]1C=CO[C@@H]1O2: barrier 74.5 kcal/mol, energy change 63.6 kcal/mol  ([4+2] cycloaddition)
- NC1=C=C(OC2C=COC2)OC1=O: barrier 77.2 kcal/mol, energy change 59.7 kcal/mol  (addition)
- NC1(c2ccoc2)CC(=O)OC1=O: barrier 83.1 kcal/mol, energy change -11.9 kcal/mol  (addition)

* * *

Start: C=CCC1=CC(=O)OC1=O.c1ccoc1
- C=CCC1=CC(=O)O[C@]12O[C@H]1C=C[C@@H]2O1: barrier 31.9 kcal/mol, energy change 12.1 kcal/mol  ([4+2] cycloaddition)
- C=CC[C@]12C=C(OC1=O)O[C@H]1C=CO[C@H]12: barrier 65.6 kcal/mol, energy change 60.7 kcal/mol  ([4+2] cycloaddition)
- C=CC[C@]12C=C(OC1=O)O[C@@H]1C=CO[C@@H]12: barrier 67.1 kcal/mol, energy change 62.1 kcal/mol  ([4+2] cycloaddition)
- C=CC[C@]12C=C(OC1=O)O[C@H]1OC=C[C@H]12: barrier 70.7 kcal/mol, energy change 59.4 kcal/mol  ([4+2] cycloaddition)
- C=CCC1=C2OC(=O)[C@H]1[C@@H]1C=CO[C@@H]1O2: barrier 71.1 kcal/mol, energy change 62.4 kcal/mol  ([4+2] cycloaddition)
- C=CCC1(c2ccco2)C=C(O)OC1=O: barrier 85.8 kcal/mol, energy change -1.3 kcal/mol  (addition)
- C=CCC1=C(O)OC(=O)C1c1ccco1: barrier 87.0 kcal/mol, energy change -1.4 kcal/mol  (addition)

* * *

Start: O=C1C=C(CO)C(=O)O1.c1ccoc1
- O=C1OC(=O)[C@@]2(CO)[C@H]3C=C[C@H](O3)[C@@H]12: barrier 17.8 kcal/mol, energy change -13.1 kcal/mol  ([4+2] cycloaddition)
- O=C1CC(CO)(c2ccoc2)C(=O)O1: barrier 64.0 kcal/mol, energy change -23.3 kcal/mol  (addition)
- O=C1OC2=C[C@]1(CO)[C@@H]1OC=C[C@@H]1O2: barrier 66.4 kcal/mol, energy change 57.6 kcal/mol  ([4+2] cycloaddition)
- O=C1OC(O)=C(CO)C1c1ccoc1: barrier 89.8 kcal/mol, energy change -3.5 kcal/mol  (addition)
- O=C1C=C(CO)[C@](O)([C@@H]2C=C=CO2)O1: barrier 90.0 kcal/mol, energy change 63.6 kcal/mol  (addition)